[1,2] hydrogen shift, calculated (electronic energies, gas phase; closed-shell steps only)

(barrier, reaction energy; kcal/mol)
- BB(O)/C=C(/NO)C(N)=O → BB(O)/C=C(/[NH2+][O-])C(N)=O: 51.0 ± 0.7, 24.3 ± 0.7
- C#CC1=C(C)CN1 → C#C[C-]1[NH+]=CC1C: 53.3 ± 0.5, 30.0 ± 0.5
- O=C(N=C=C1CO1)SC#CO → O=C(N=C=C1CO1)[S+]=C=C[O-]: 58.3 ± 0.8, 13.6 ± 0.8
- CC1=CNSC1 → CC1[C]NSC1: 60.3 ± 0.4, 25.8 ± 0.4
- C=C1[C@H](F)CC=N[C@H]1CBr → C=C1[C-](CBr)[NH+]=CCC1F: 60.9 ± 0.7, 17.6 ± 0.7
- CN1CC1C(=N)OC(=O)N=O → C[NH+]1C/C1=C(\[NH-])OC(=O)N=O: 65.4 ± 2.1, 35.9 ± 2.1
- CCC1=CCOP1 → CCC1=CC[OH+][P-]1: 65.5 ± 0.5, 47.8 ± 0.5
- C=C1C(C)=NCC1(C)C → C=C1[C-](C)[NH+]=CC1(C)C: 72.2 ± 0.6, 34.5 ± 0.6
- CC(C)(/C=C/CO)O[SiH3] → CC(C)(/C=C/CO)[OH+][SiH2-]: 80.3 ± 0.7, 55.5 ± 0.6
- C[C@H](N)O[C@@H]1C=CCO1 → C[C@H](N)O[C@@H]1C=C[CH-][OH+]1: 83.6 ± 0.6, 71.9 ± 0.7